Ring opening, calculated (electronic energies, gas phase; closed-shell steps only)

(barrier, reaction energy; kcal/mol)
CC1=CC=CN(C)O1 | C/N=C/C=C\C(C)=O | 9.7 ± 0.6 | -36.7 ± 0.6
FC1=C(/N=C(/Cl)Br)NO1 | N=C(/N=C(/Cl)Br)C(=O)F | 15.3 ± 2.1 | -74.9 ± 0.6
O=CC#COC(=S)N1N=CO1 | O=CC#COC(=S)/N=N/C=O | 15.8 ± 2.1 | -36.9 ± 0.8
C=NC1=NC(N)C1 | C=NC(=C)/N=C/N | 24.1 ± 0.5 | -11.9 ± 0.5
O=C(F)C1=CCC1Cl | C=C/C(=C/Cl)C(=O)F | 31.8 ± 0.6 | -3.4 ± 0.6
CC1=C[C@@H]2O[C@]12F | Cc1ccoc1F | 32.8 ± 2.1 | -59.8 ± 0.5
CC1=CC=NC(O)C1=S | CC(=C=S)/C=C\N=C\O | 35.5 ± 0.7 | 16.1 ± 0.6
C=NC1=NC(N)C1 | C=NC(=C)/N=C\N | 39.6 ± 0.5 | -10.7 ± 0.5
C[C@@H]1CC([C@@](C)(N)Cl)=C1N | C=C(/C(N)=C\C)C(C)(N)Cl | 40.6 ± 0.7 | 0.1 ± 0.7
O[C@@H](C[C@@H]1CO1)c1ccc(F)cc1 | [CH2-]/[O+]=C\CC(O)c1ccc(F)cc1 | 64.3 ± 2.2 | 46.0 ± 0.9